Substituent effects on [R]N1CCN=N1, calculated (electronic energies, gas phase; closed-shell steps only; lowest routes found; from a machine-learned potential, ±0.6 kcal/mol)

R = dihydroxyboryl: OB(O)N1CCN=N1 → C/C=N\N=N\B(O)O

R,barrier / kcal/mol,reaction energy / kcal/mol
phenoxy,81.3,+2.1
dihydroxyboryl,95.7,+30.2
fluoromethyl,89.2,+19.6
acetoxy,74.3,+4.7
methylthio,81.5,+10.5